Calculated reaction energies (electronic energies, gas phase; products apart; ±4 kJ/mol)

# C=CC(S/C=C/CCO)C(=O)O

| product | reaction energy (kJ/mol) |
|---|---|
| C/C=C/S/C=C/CCO.O=C=O | -36 |
| O=C(O)C1=CCC(CCO)CS1 | -110 |
| C=C[C@H]1SC[C@H](CCO)OC1=O | -26 |
| C=C[C@]1(S/C=C/CCO)O[C@@H]1O | +147 |
| C=CC(S/C=C/C)C(=O)O.C=O | +77 |


# C=C[C@H](S/C=C/CCO)[C@@H]1CO1

| product | reaction energy (kJ/mol) |
|---|---|
| OCC[C@@H](C=S)C/C=C\[C@@H]1CO1 | +12 |
| C=CCS[C@@H](C=C)[C@@H]1CO1.C=O | +99 |
| C=CC(S/C=C/CCO)C(C)=O | -104 |
| C=C[C@H](S[C@H]1CCCO1)[C@@H]1CO1 | -23 |
| C=C[C@H](SC[C@@H]1CCO1)[C@@H]1CO1 | +42 |
| C=C[C@H](S/C=C/C)[C@@H]1CO1.C=O | +95 |